Calculated reaction energies (gas phase, no zero-point energy; reactants and products apart; closed-shell steps only)

reactant: CC(C)C(C)(OS)OCl
product: C=C(OCl)C(C)C.OS
reaction energy: 22.5 ± 0.6 kcal/mol

reactant: C=CC(/[S+]=C/C=[B-](O)O)[Si](C)(C)C
product: C=C=C[Si](C)(C)C.OB(O)CC=S
reaction energy: 31.0 ± 0.9 kcal/mol

reactant: COC(C)=C=C(N)CO
product: CO/C(C)=C/C1(N)CO1
reaction energy: -3.9 ± 0.6 kcal/mol

reactant: COC(C)=C=C(N)CO
product: C=O.COC(C)C#CN
reaction energy: 28.9 ± 0.6 kcal/mol

reactant: COC(C)=C=C(N)CO
product: C=O.CC#CC(N)CO
reaction energy: 16.4 ± 0.6 kcal/mol

reactant: COC(C)=C=C(N)CO
product: CO/C(C)=C/C(=N)CO
reaction energy: -21.0 ± 0.6 kcal/mol

reactant: COC(C)=C=C(N)CO
product: CC(=O)/C(C)=C(/N)CO
reaction energy: -42.1 ± 0.6 kcal/mol

reactant: COC(C)=C=C(N)CO
product: C=C=C=C(N)CO.CO
reaction energy: 26.2 ± 0.6 kcal/mol

reactant: COC(C)=C=C(N)CO
product: C=O.COC(C)=C=CN
reaction energy: 21.3 ± 0.7 kcal/mol

reactant: C=C(Cl)/C=C\O.OC(S)OCF
product: C/C(Cl)=C/[C@H](O)S[C@@H](O)OCF
reaction energy: -21.1 ± 0.8 kcal/mol

reactant: C=C(Cl)/C=C\O.OC(S)OCF
product: OC/C=C(\Cl)CSC(O)OCF
reaction energy: -12.8 ± 0.8 kcal/mol

reactant: C=C(S)C1COCNS1
product: C=C(S)C1COC[NH+]1[S-]
reaction energy: 20.6 ± 0.6 kcal/mol

reactant: C=C(S)C1COCNS1
product: CC(=S)C1COCNS1
reaction energy: -3.2 ± 0.6 kcal/mol

reactant: C=C(S)C1COCNS1
product: C=NSC(CO)C(=C)S
reaction energy: 11.9 ± 0.6 kcal/mol

reactant: C=C(S)C1COCNS1
product: C=C(S)C(S)COC=N
reaction energy: -1.5 ± 0.6 kcal/mol

reactant: C=C(S)C1COCNS1
product: C=C(S)[C@H]1CO[C@@H](N)S1
reaction energy: -9.8 ± 0.6 kcal/mol

reactant: CCC1CC(=N)CC1=C=C=O
product: CCC(C)C(=C=C=O)CC#N
reaction energy: 1.6 ± 0.8 kcal/mol

reactant: C=C(COCC)C(C)=O
product: C=C(C)C(C)=O.CC=O
reaction energy: 2.6 ± 0.4 kcal/mol

reactant: C=C(COCC)C(C)=O
product: CCOCC1=C(C)OC1
reaction energy: 27.7 ± 0.4 kcal/mol

reactant: C=C(COCC)C(C)=O
product: C=C(O)C(=C)COCC
reaction energy: 12.7 ± 0.4 kcal/mol

reactant: C=C(COCC)C(C)=O
product: CCOCC1(C)CC1=O
reaction energy: 25.5 ± 0.4 kcal/mol

reactant: C=C(COCC)C(C)=O
product: C/C(O)=C1\COC(C)C1
reaction energy: -7.7 ± 0.4 kcal/mol

reactant: C=C(COCC)C(C)=O
product: CCOCC1CCC1=O
reaction energy: 6.7 ± 0.4 kcal/mol

reactant: CP1CC(=S)C(N)C1
product: CP1C=C(S)C(N)C1
reaction energy: 2.4 ± 0.6 kcal/mol

reactant: CP1CC(=S)C(N)C1
product: CP1C=CC(=S)C1.N
reaction energy: 9.7 ± 0.6 kcal/mol

reactant: CP1CC(=S)C(N)C1
product: CP(C)CC1NC1=S
reaction energy: 31.3 ± 0.6 kcal/mol

reactant: CP1CC(=S)C(N)C1
product: CP(C)CC(=S)C=N
reaction energy: 11.6 ± 0.6 kcal/mol

reactant: N[SiH2]CF.OC1NCCO1
product: N[Si@H](CF)O[C@@H]1NCCO1.[H][H]
reaction energy: -24.0 ± 0.7 kcal/mol

reactant: N[SiH2]CF.OC1NCCO1
product: CCN[C@H](O)O[Si@@H](N)CF
reaction energy: -52.7 ± 0.7 kcal/mol

reactant: O=CC/[O+]=C1/C=CC=CC1[N+](=O)[O-]
product: O=CCOC1=C[C@H]2C=C[C@@H]1[N+](=O)O2
reaction energy: 17.9 ± 0.9 kcal/mol

reactant: CC(CN)C(O)=C=CN
product: CC(CN)C([O-])=C=C[NH3+]
reaction energy: 31.4 ± 0.6 kcal/mol

reactant: CC(CN)C(O)=C=CN
product: CC(CN)C(=O)/C=C\N
reaction energy: -35.2 ± 0.6 kcal/mol

reactant: CC(CN)C(O)=C=CN
product: C/C=C(O)/C=C/N.C=N
reaction energy: 4.5 ± 0.6 kcal/mol

reactant: CC(CN)C(O)=C=CN
product: CC(CN)/C(O)=C\C=N
reaction energy: -20.3 ± 0.6 kcal/mol

reactant: CC(CN)C(O)=C=CN
product: CC(C#CC=N)CN.O
reaction energy: 12.1 ± 0.6 kcal/mol

reactant: CC(CN)C(O)=C=CN
product: C/C=C\N.NCC#CO
reaction energy: 35.4 ± 0.6 kcal/mol

reactant: CC(CN)C(O)=C=CN
product: CCCN.NC=C=C=O
reaction energy: 6.3 ± 0.6 kcal/mol

reactant: C=C(N)C1=C(C=C=O)CN1
product: NC1=C2NCC2=CC(=O)C1
reaction energy: -22.5 ± 0.7 kcal/mol

reactant: C=C(N)C1=C(C=C=O)CN1
product: C=C(N)C(=N)C(=C)C=C=O
reaction energy: -17.1 ± 0.7 kcal/mol

reactant: C=C(N)C1=C(C=C=O)CN1
product: C=C=C1NC/C1=C/C(N)=O
reaction energy: -1.4 ± 0.7 kcal/mol

reactant: C=C(N)C1=C(C=C=O)CN1
product: C=C1NC(=O)C=C2CNC12
reaction energy: -24.4 ± 0.7 kcal/mol

reactant: C=C(N)C1=C(C=C=O)CN1
product: NC1=C2NCC23C=C3OC1
reaction energy: 63.5 ± 0.7 kcal/mol